Computed barriers and reaction energies (gas phase, no zero-point energy; relative to separate molecules; ±2 kJ/mol)

C[N+](=[CH2:3])[O-:4].FC[C:1]#[N:2] → CN1[CH2:3][N:2]=[C:1](CF)[O:4]1 ([3+2] cycloaddition): formed C1–O4, N2–C3; barrier 45 kJ/mol   ΔE -109 kJ/mol